Isomers by computed energy, kJ/mol (gas phase, no zero-point energy; best shapes found; machine-learned potential, ±3 kJ/mol)

| isomer | energy |
|---|---|
| CC(C)(Br)C1=CN=NC1(C)C | 0 |
| CC(C)(Br)C1=CNN2CC12C | 78 |
| [CH2-][n+]1[nH]cc(C(C)(C)Br)c1C | 127 |